Calculated reaction path (gas phase, electronic energies; ±2 kJ/mol)

C=C1NC(C)(C)C1O → CC1(C)N[C@@]2(C)O[C@@H]12

19
reactant, positions in Å
C -0.191 -1.465 2.271
C -0.085 -1.038 1.014
N 0.990 -0.831 0.134
C 0.216 0.159 -0.668
C 0.484 1.593 -0.259
C 0.328 -0.045 -2.162
C -1.058 -0.430 0.026
O -2.065 0.418 0.494
H 0.673 -1.758 2.849
H -1.168 -1.538 2.724
H 1.900 -0.589 0.498
H 0.445 1.707 0.825
H -0.249 2.264 -0.704
H 1.476 1.899 -0.594
H 1.320 0.239 -2.516
H 0.159 -1.090 -2.414
H -0.407 0.569 -2.682
H -1.538 -1.171 -0.610
H -1.715 0.907 1.243

19
transition state, 194 kJ/mol above the reactant
C -0.412 -1.268 2.255
C -0.082 -1.010 0.911
N 0.960 -0.590 0.238
C 0.188 0.275 -0.724
C 0.468 1.739 -0.507
C 0.336 -0.183 -2.152
C -1.106 -0.255 0.062
O -1.724 0.552 0.950
H 0.374 -1.274 2.998
H -1.197 -2.003 2.400
H 1.934 -0.587 0.511
H 0.207 2.021 0.511
H -0.151 2.326 -1.185
H 1.515 1.974 -0.710
H 1.345 -0.010 -2.529
H 0.108 -1.246 -2.244
H -0.360 0.372 -2.780
H -1.756 -0.849 -0.596
H -1.132 -0.185 2.061

19
product, +49 kJ/mol relative to the reactant
C -0.489 -1.551 2.148
C -0.300 -0.483 1.136
N 0.936 -0.280 0.403
C 0.168 0.391 -0.710
C 0.531 1.838 -0.952
C 0.236 -0.452 -1.965
C -1.113 0.131 0.091
O -0.957 0.781 1.363
H 0.106 -1.336 3.036
H -0.171 -2.510 1.744
H 1.576 0.340 0.891
H 0.385 2.425 -0.048
H -0.087 2.256 -1.748
H 1.574 1.916 -1.263
H 1.243 -0.429 -2.379
H -0.013 -1.488 -1.739
H -0.460 -0.077 -2.716
H -2.115 -0.067 -0.260
H -1.535 -1.606 2.439

Bond lengths, start to saddle to product (Å; atoms in order): O8–H19 0.96, 1.46, 2.68; C1–H19 3.00, 1.32, 1.09; C2–O8 2.51, 2.27, 1.44